Computed activation energies (gas phase, no zero-point energy; relative to separate molecules; closed-shell steps only; from a machine-learned potential, ±4 kJ/mol)

reactant: CCB(CN)[SH:1].C[C@H]1N=[CH:2][C@@H:3]1N
product: CC([N+]#[C-:2])[CH2:3]N.CCB(CN)[SH:1]
bonds: broken S1–H4, C2–C3, C2–H5; formed S1–H5, H4–C3
barrier: 311 kJ/mol